Calculated reaction path (gas phase, no zero-point energy; ±2 kJ/mol)

CC(=O)NCC(C)=S → C/C([S-])=C/[NH+]=C(/C)O ([1,4] hydrogen shift)

17
reactant, positions in Å
C 1.85 2.48 0.43
C 0.93 1.61 -0.38
O 0.59 1.89 -1.52
N 0.48 0.49 0.24
C -0.45 -0.38 -0.42
C -0.86 -1.56 0.42
C -1.79 -2.50 -0.29
S -0.37 -1.80 1.94
H 2.33 1.94 1.24
H 1.27 3.30 0.85
H 2.60 2.91 -0.23
H 0.73 0.27 1.19
H -0.04 -0.75 -1.36
H -1.36 0.17 -0.69
H -2.65 -1.95 -0.69
H -1.27 -2.95 -1.14
H -2.13 -3.28 0.37

17
transition state, 129 kJ/mol above the reactant
C 1.80 2.28 0.54
C 0.93 1.30 -0.15
O 0.02 1.69 -0.95
N 1.04 -0.00 0.02
C -0.04 -0.74 -0.58
C -1.02 -1.23 0.31
C -2.07 -2.13 -0.29
S -1.10 -0.78 1.91
H 2.54 1.78 1.16
H 1.17 2.91 1.17
H 2.29 2.91 -0.19
H 1.52 -0.35 0.84
H 0.25 -1.34 -1.44
H -0.45 0.65 -1.10
H -3.00 -1.58 -0.39
H -1.77 -2.50 -1.27
H -2.26 -2.97 0.38

17
product, 99 kJ/mol relative to the reactant
C 1.74 2.41 0.36
C 0.89 1.46 -0.40
O 0.73 1.74 -1.69
N 0.35 0.42 0.15
C -0.46 -0.58 -0.38
C -0.90 -1.50 0.54
C -1.78 -2.62 0.06
S -0.48 -1.40 2.18
H 1.81 2.10 1.40
H 1.30 3.41 0.31
H 2.73 2.46 -0.08
H 0.46 0.22 1.17
H -0.68 -0.60 -1.44
H 0.14 1.10 -2.10
H -2.75 -2.55 0.54
H -1.92 -2.59 -1.03
H -1.34 -3.58 0.34

Changing bonds at start, saddle and product (Å; atoms numbered as listed): C5–H14 1.10, 1.54, 2.47; O3–H14 2.72, 1.15, 0.96